Calculated relative energies of isomers, kcal/mol (electronic energies, gas phase; best shapes found; ±0.6 kcal/mol)

CC=C=COP < C#CC(C)OP < CC1C=C1OP
0, 1, 21

C=CC1CNC(=O)C1 < C[C@H]1OC2=NC[C@@H]1C2 < C[C@H]1OC2=[NH+][CH-][C@@H]1C2
0, 82, 83

C=C(CF)C(C)(Cl)CC < C/C=C(/C)C(C)(Cl)CF < C[C@H](F)[C@]1(C)C[C@@]1(C)Cl
0, 1, 2

CC1(C)CNC[SiH2]O1 < CC(C)=CNC[SiH2]O < C=C(C)CNC[SiH2]O < C=NC[SiH2]OC(C)C
0, 8, 11, 15

CC1=C(C)/C(=C/O)CO1 < C=C(OC)C(C)=C=CO < CC1=C(C)C([C]O)CO1 < CO/C(C)=C(/C)C#CO
0, 38, 47, 49

C[C@]1(Cl)N=CC[C@@H]1N < C/C(Cl)=C(/N)CC=N < C=C(Cl)[C@]1(N)C[C@@H]1N < C/C(Cl)=C([NH3+])\C=C\[NH-]
0, 10, 30, 60